Calculated relative energies of isomers, kcal/mol (gas phase, electronic energies; best shapes found; ±0.6 kcal/mol)

CC#CC(C)(C)C#N < C=N/C=C(\C)C#CC < CC#CC(C)=C=NC
0, 19, 28

NC(N)=C(O)NC=O < NC(N)=C(N)OC=O < NC(N)=C1NC(O)O1 < NC(N)=C([O-])/[NH+]=C/O < NC(N)=C([O-])/[NH+]=C\O
0, 4, 31, 33, 40

CC[C@@H]1CC[Si@H](F)C1 < FCCC1CC[SiH2]C1 < CC(CC=[SiH2])CCF
0, 54, 96

OBCC1CC(O)=C(O)C1 < CC(CBO)CC(=O)C=O < CC(CBO)CC(O)=C=O
0, 2, 21

N#CCC#N < N#CC=C=N < [C-]#[N+]CC#N < N#CC1C=N1 < [C-]#[N+]C=C=N
0, 19, 24, 39, 47

CC(=O)CCC=O < C=C1CCC(O)O1 < C=C(O)CCC=O < C=C(O)C/C=C/O < C=C=CCC(O)O
0, 6, 11, 21, 32